Calculated relative energies of isomers, kJ/mol (gas phase, electronic energies; best shapes found; from a machine-learned potential, ±2 kJ/mol)

C=NC1=CC(Br)CC=C1  0
C=NC1=CCC=CC1Br  2
C=N[C@@H]1C(Br)=C[C@@H]2C[C@@H]21  75
Br[C@@H]1C2=NC[C@@H]1[C@H]1C[C@@H]21  300

C[C@@H]1S[C@H](N(C)C)C(O)=C1F  0
CC(=S)C(F)C(=O)CN(C)C  49
CN(C)[C@@H]1C(=O)[C@H](F)[C@@]1(C)S  66
CC(=S)C(F)/C(O)=C\N(C)C  82

C[C@@H]1S[C][C@H](F)S1  0
CC(S)SC#CF  41
CC1S[S+]1/[C-]=C/F  69

CC1=C(O)[C@@H](C)[C@@H](Br)C1=S  0
C=C/C(O)=C(\C)C(=S)CBr  80
C=CC(=O)/C(C)=C(\S)CBr  93
C=C(C(=S)CBr)/C(O)=C\C  130
C[C@@H]1C(=O)[C@]1(C)C(=S)CBr  184

NC1=CC(C(=O)Cl)C1  0
N=C1C=C(C(O)Cl)C1  73
C/C(C=C=N)=C(\O)Cl  74
N=C1CC(=C(O)Cl)C1  76
NC1=C/C(=C(/O)Cl)C1  78
C=C(N)C=C=C(O)Cl  113
NC1=CC(C(O)Cl)=C1  222

O=C(F)CCC(Cl)Cl  0
O=C(Cl)CCC(F)Cl  22
F[C@@]1(Cl)CC[C@@H](Cl)O1  34
F[C@H]1O[C@H](Cl)C[C@H]1Cl  46
F[C@@]1(CCl)C[C@@H](Cl)O1  104